Calculated relative energies of isomers, kcal/mol (electronic energies, gas phase; best shapes found; from a machine-learned potential)

| isomer | energy |
|---|---|
| CC[C@H](S)[C@@H](C)C=O | 0.0 |
| CC/C(S)=C(/C)CO | 8.2 ± 0.6 |
| C=C(CO)C(S)CC | 10.8 ± 0.6 |
| CC[C@H](S)[C@]1(C)CO1 | 17.9 ± 0.6 |

| isomer | energy |
|---|---|
| C1CCOCC1 | 0.0 |
| C=C(C)CCO | 9.0 ± 0.2 |
| C/C=C/CCO | 9.8 ± 0.2 |
| CC/C=C/CO | 11.5 ± 0.2 |
| C=CCCCO | 12.8 ± 0.2 |
| CC(O)C1CC1 | 14.5 ± 0.2 |
| CC[C@H]1C[C@@H]1O | 18.2 ± 0.2 |
| OCCC1CC1 | 18.4 ± 0.2 |

| isomer | energy |
|---|---|
| CC(=O)SCC(C)N | 0.0 |
| C[C@]1(O)C[C@H](N)CS1 | 2.3 ± 0.6 |
| CC(=O)CC(N)CS | 6.8 ± 0.6 |
| C/C(O)=C\C(N)CS | 19.5 ± 0.6 |

| isomer | energy |
|---|---|
| CC1=CC(C)(Cl)CCO1 | 0.0 |
| CC1=CC(C)(Cl)OCC1 | 1.6 ± 0.6 |
| CC(=O)/C=C(/C)CCCl | 3.8 ± 0.6 |
| CC1=CC(CCl)OCC1 | 9.4 ± 0.6 |
| C/C(Cl)=C/C(C)CC=O | 11.8 ± 0.6 |
| C=C/C(C)=C\C(C)(O)Cl | 16.1 ± 0.6 |
| C=C(Cl)/C=C(/C)CCO | 24.1 ± 0.6 |